Loss of water: 18 computed examples (gas phase, electronic energies; products apart; closed-shell steps only; machine-learned potential)

barrier, reaction energy in eV
CC[C@H](C)C#C[C@@H](O)CS | CCC(C)C#C/C=C/S.O | 2.98 ± 0.03 | +0.41 ± 0.03
C=C(C=O)CN(C)O | C=C(C=O)/C=N/C.O | 2.67 ± 0.02 | -1.09 ± 0.02
CN1NC=CCC1(C)O | CC1=CC=CNN1C.O | 2.82 ± 0.03 | +0.77 ± 0.03
C[C@H](Br)O[C@H](C)CO | C=C(C)OC(C)Br.O | 3.33 ± 0.02 | +0.39 ± 0.02
CC/C(CO)=C(\C)NCOC | C=C(CC)/C(C)=N/COC.O | 1.66 ± 0.03 | +0.28 ± 0.03
OC1CC(CCl)=N1 | Cl/C=C1\CC=N1.O | 3.29 ± 0.02 | +0.86 ± 0.02
C[C@@]1(O)C[C@]1(C)O | CC1=CC1(C)O.O | 3.19 ± 0.01 | +1.37 ± 0.01
ON1C=C(Br)CC=C1Cl | ClC1=CCC(Br)=C=N1.O | 3.20 ± 0.03 | +0.92 ± 0.03
OCC1C=CCO1 | C=C1C=CCO1.O | 3.26 ± 0.01 | +0.17 ± 0.01
C=C/N=C\C1(O)C=NC1 | C=C/N=C\C1=CN=C1.O | 3.79 ± 0.03 | +1.73 ± 0.03
C[C@H](O)[C@@](S)(C=N)SC[SiH3] | C=CC(S)(C=N)SC[SiH3].O | 3.30 ± 0.03 | +0.83 ± 0.03
CN(CC(O)SNS)SC=O | CN(/C=C\SNS)SC=O.O | 3.17 ± 0.03 | +0.64 ± 0.03
C[C@H](CO)[C@@H]1C=CN1C | C=C(C)C1C=CN1C.O | 3.24 ± 0.03 | +0.57 ± 0.03
CNC#CCSOCCO | C=COSCC#CNC.O | 3.26 ± 0.03 | +0.52 ± 0.03
C=C(Br)C(N)(O)OC1CC1 | C=C(Br)C(=N)OC1CC1.O | 2.27 ± 0.03 | +0.42 ± 0.03
CC1=C=CNC(O)N1N | CC1=C=CN=CN1N.O | 1.89 ± 0.03 | +0.07 ± 0.03
C#C[C@H](C)[C@@H](O)CC | C#C/C(C)=C\CC.O | 2.95 ± 0.01 | +0.44 ± 0.01
CCN[C@](O)(Cl)[C@@](C)(O)Br | CC/N=C(/Cl)C(C)(O)Br.O | 3.16 ± 0.03 | +1.01 ± 0.03